[1,3] shift of a group, calculated barrier and reaction energy (gas phase, electronic energies; closed-shell steps only; machine-learned potential)

barrier, reaction energy in kcal/mol
CP(C)/C=[NH+]/[BH2-]O → BNC(O)P(C)C: 34.0 ± 0.5, 1.6 ± 0.5
CC([O-])=C=[N+]=O → [C-]#[N+]OC(C)=O: 52.3 ± 0.4, 8.3 ± 0.4
[SiH3]NC1=C[C@H]2C[C@@H]1S2 → [SiH3]N[C@@]12C=CC[C@@H]1S2: 11.2 ± 0.6, -20.5 ± 0.6
CN(C)/C=N/O → C/N=C/N(C)O: 76.4 ± 0.4, 2.9 ± 0.4
CNC(=S)CC1(N=S)CO1 → CNC(=S)CC1=NSOC1: 42.3 ± 2.2, -34.5 ± 2.1
CCCC#CC(Br)Br → CCCC(Br)=C=CBr: 47.8 ± 2.1, -3.1 ± 0.6
O=C(CN1CS1)C(=S)NN=S → N=C(SN=S)C(=O)CN1CS1: 33.0 ± 0.8, -2.7 ± 2.1
CCC/C=N\CS → C=NC(S)CCC: 52.3 ± 0.6, -0.4 ± 0.5
O=C=C1NCN=C1Br → O=C(Br)C1=C=NCN1: 53.2 ± 2.1, 38.5 ± 2.1
C=C(N)N(O)CCCC → CCCC/N=C(\N)CO: 47.4 ± 2.1, -41.2 ± 0.6